Calculated relative energies of isomers, kcal/mol (gas phase, electronic energies; best shapes found; ±0.6 kcal/mol)

| isomer | energy |
|---|---|
| C/C(=C\Br)C(F)C(=O)F | 0.0 |
| C[C@@H]1[C@@H](Br)[C@@]1(F)C(=O)F | 8.3 |
| C=C1[C@@H](F)[C@@](O)(F)[C@@H]1Br | 20.4 |
| CC(=C\Br)/C(F)=C(\O)F | 21.6 |